Calculated reactions, lowest barriers found (gas phase, electronic energies; reactants and products apart; closed-shell steps only; from a machine-learned potential)

NCCCCc1ccccc1

| product | reaction energy (kcal/mol) | barrier (kcal/mol) | kind |
|---|---|---|---|
| C=CCCc1ccccc1.N | +14 ± 1 | 74 ± 1 | loss of ammonia |
| NCCC1CC12C=CCC=C2 | +39 ± 1 | 91 ± 1 |  |
| NC[C@H]1CCC2=CCC=C[C@@H]21 | +19 ± 1 | 99 ± 1 |  |


O[C@H]1CN2O[C@H]2O1

| product | reaction energy (kcal/mol) | barrier (kcal/mol) | kind |
|---|---|---|---|
| O=CCN(O)C=O | -11 ± 1 | 31 ± 1 |  |
| OC1=NCC(O)O1 | -54 ± 1 | 43 ± 2 |  |
| O=C1NCC(O)O1 | -68 ± 1 | 43 ± 2 |  |
| C=NC=O.O=CO | -33 ± 1 | 46 ± 2 | loss of formic acid |
| N=CC(O)OC=O | -44 ± 1 | 47 ± 1 |  |
| O[C@H]1C=N[C@@H](O)O1 | -41 ± 1 | 48 ± 2 |  |
| O=CCN1OC1O | +10 ± 1 | 54 ± 1 |  |


O/C=N\[SiH3].O=C1C=NC1

| product | reaction energy (kcal/mol) | barrier (kcal/mol) | kind |
|---|---|---|---|
| [O-]C1=C[NH+]([SiH2]/N=C\O)C1 | -19 ± 1 | 29 ± 1 | addition |
| CC(=O)/C=N\[SiH2]/N=C\O | -60 ± 1 | 46 ± 2 |  |
| O/C=N/[SiH2]OC1=CNC1 | -40 ± 1 | 64 ± 1 | addition |